Computed reactions, easiest found (electronic energies, gas phase; reactants and products apart; ±0.6 kcal/mol)

**COCOCC=O.[SiH4]**
  COCOCCO[SiH3]   barrier 36.5 kcal/mol; reaction energy -42.4 kcal/mol
  C.O=CCOCO[SiH3]   barrier 73.9 kcal/mol; reaction energy -40.1 kcal/mol
  COC([SiH3])OCC=O.[H][H]   barrier 84.2 kcal/mol; reaction energy 13.6 kcal/mol

---

**C=CCCOCOC.[SiH4]**
  COCOCCC(C)[SiH3]   barrier 53.8 kcal/mol; reaction energy -30.7 kcal/mol
  C=CCCOC.CO[SiH3]   barrier 61.2 kcal/mol; reaction energy -31.4 kcal/mol
  C=CCC.COCO[SiH3]   barrier 68.3 kcal/mol; reaction energy -40.0 kcal/mol
  C=CCCOCO.C[SiH3]   barrier 84.9 kcal/mol; reaction energy -21.2 kcal/mol